Calculated start, saddle point and product (electronic energies, gas phase; machine-learned potential, ±2 kJ/mol)

C/C(=C\O)CCCN → C=C(C=O)CCCN.[H][H] (loss of hydrogen)

21
reactant, positions in Å
C -0.598 -2.683 0.291
C -0.096 -1.289 0.563
C 0.436 -0.983 1.748
O 0.580 -1.852 2.794
C -0.234 -0.284 -0.547
C 0.244 1.127 -0.243
C 0.019 2.069 -1.420
N 0.411 3.457 -1.200
H -0.933 -2.777 -0.740
H 0.177 -3.438 0.443
H -1.446 -2.943 0.930
H 0.810 -0.005 2.003
H 0.222 -2.706 2.541
H 0.301 -0.662 -1.426
H -1.288 -0.244 -0.846
H 1.308 1.116 0.009
H -0.286 1.518 0.631
H 0.566 1.702 -2.290
H -1.038 2.060 -1.692
H -0.095 3.839 -0.412
H 1.393 3.509 -0.962

21
transition state, 270 kJ/mol above the reactant
C -0.314 -2.656 0.263
C 0.142 -1.345 0.402
C 0.565 -1.039 1.702
O 0.490 -1.914 2.622
C -0.179 -0.293 -0.631
C 0.264 1.123 -0.285
C 0.016 2.086 -1.440
N 0.400 3.473 -1.200
H -0.958 -2.917 -0.570
H 0.265 -3.466 0.680
H -1.219 -2.839 1.605
H 0.778 -0.010 1.986
H -0.682 -2.595 2.277
H 0.286 -0.576 -1.579
H -1.258 -0.292 -0.816
H 1.329 1.132 -0.036
H -0.271 1.482 0.598
H 0.556 1.738 -2.323
H -1.043 2.073 -1.702
H -0.100 3.842 -0.402
H 1.385 3.529 -0.976

21
product, 111 kJ/mol relative to the reactant
C 0.528 -2.314 0.175
C -0.066 -1.149 0.450
C -0.423 -0.841 1.861
O -0.150 -1.541 2.809
C -0.405 -0.106 -0.573
C 0.497 1.124 -0.474
C 0.105 2.206 -1.475
N 0.920 3.414 -1.450
H 0.792 -2.587 -0.837
H 0.749 -3.009 0.973
H -1.902 -4.303 2.260
H -0.989 0.096 2.010
H -1.402 -3.816 2.511
H -0.330 -0.539 -1.572
H -1.446 0.207 -0.442
H 1.536 0.827 -0.640
H 0.449 1.541 0.536
H 0.141 1.795 -2.486
H -0.931 2.500 -1.300
H 0.887 3.842 -0.534
H 1.891 3.187 -1.627

Bond lengths, start to saddle to product (Å; atoms in order): C1–H11 1.09, 1.63, 3.77; O4–H13 0.96, 1.40, 2.61; H11–H13 2.33, 0.89, 0.74